Loss of carbon dioxide, calculated barrier and reaction energy (gas phase, no zero-point energy; products apart; closed-shell steps only; from a machine-learned potential)

(barrier, reaction energy; kJ/mol)
C[Si](C)(C)C1=CCCC1C(=O)O>>C[Si](C)(C)C1=CCCC1.O=C=O  196 ± 4  -13 ± 4
O=C(O)C1CCC=C1c1cccs1>>C1=C(c2cccs2)CCC1.O=C=O  315 ± 4  -18 ± 4
CN(C)C1CCC=C1C(=O)O>>CN(C)C1C=CCC1.O=C=O  297 ± 3  -7 ± 3
NC(=O)C1=CCCC1C(=O)O>>NC(=O)C1=CCCC1.O=C=O  218 ± 3  -4 ± 3
O=C(O)CC1=CCCC1C(F)(F)F>>CC1=CCCC1C(F)(F)F.O=C=O  316 ± 4  -22 ± 4
CC(C)(C)C1=CCCC1C(=O)O>>CC(C)(C)C1=CCCC1.O=C=O  183 ± 2  -18 ± 2
C=C(C)C1CCC=C1CC(=O)O>>C=C(C)C1CCC=C1C.O=C=O  312 ± 2  -23 ± 2
O=C(O)CC1CCC=C1CO>>CC1CCC=C1CO.O=C=O  330 ± 2  -16 ± 2
CSC(=O)OC=O>>CSC=O.O=C=O  258 ± 2  -45 ± 2
C=CC1CCC=C1CC(=O)O>>C=CC1CCC=C1C.O=C=O  324 ± 2  -21 ± 2